Easiest reactions found, calculated (electronic energies, gas phase; products apart; closed-shell steps only)

reaction, reaction energy, barrier (kJ/mol)
CC(=O)OC=C=O >> CC(=O)C(=O)C=O  2 ± 1  233 ± 8
CC(=O)OC=C=O >> O=CC1CC(=O)O1  -24 ± 1  256 ± 8
CC(=O)OC=C=O >> C=C1OCC(=O)O1  -41 ± 1  293 ± 1
CC(=O)OC=C=O >> C=C=O.O=CC=O  110 ± 1  306 ± 2
CC(=O)OC=C=O >> C=C=O.O=C=CO  183 ± 1  316 ± 1
CC(=O)OC=C=O >> C=C(O)OC=C=O  121 ± 1  331 ± 1
CC(=O)OC=C=O >> O=C1CC([C]O)O1  173 ± 1  367 ± 1
ON1CCN(S)C1(Cl)Cl >> OC1(Cl)N(S)CCN1Cl  -70 ± 3  184 ± 3
ON1CCN(S)C1(Cl)Cl >> [O-][NH+]1CCN(S)C1(Cl)Cl  100 ± 3  216 ± 3
ON1CCN(S)C1(Cl)Cl >> O.SN1CC=NC1(Cl)Cl  -107 ± 3  253 ± 3
ON1CCN(S)C1(Cl)Cl >> CCN(S)C(Cl)(Cl)N=O  94 ± 3  451 ± 3
CC[C@@H](C)[C@](C)(O)[C@H](O)F >> CC[C@@H](C)[C@](C)(O)C=O.F  43 ± 3  203 ± 3
CC[C@@H](C)[C@](C)(O)[C@H](O)F >> CCC(C)C(C)=O.OCF  69 ± 3  410 ± 3